Calculated relative energies of isomers, kcal/mol (gas phase, electronic energies; best shapes found; from a machine-learned potential)

isomer,energy
CC1=C=C(CCl)N(S)N1,0.0
CC#C/C(=C\Cl)N(N)S,4.0 ± 0.6
C=C=C=C(CCl)N(N)S,11.4 ± 0.6
CC#C/C(=C\Cl)N([NH3+])[S-],24.8 ± 0.6

isomer,energy
C=C1NC2CCN1CC2=O,0.0
C=COCC1=NCCC=N1,17.9 ± 0.7
C=C1OCC2=NCCC1N2,19.9 ± 0.7
C=CC(=C)OCC(=N)N=C,29.5 ± 0.7
C=C(O)C1CCN=C2CN21,39.2 ± 0.7
C=C1OC=C=NCCC1N,43.2 ± 0.7

isomer,energy
C/C=C(\[C@@H](C)O)[C@@H](C)F,0.0
CC[C@]1([C@@H](C)F)O[C@@H]1C,7.7 ± 0.6
CC[C@@]1([C@@H](C)F)O[C@@H]1C,8.0 ± 0.6

isomer,energy
N#CCCC(=O)OC(=O)Cc1cccs1,0.0
N#CCCC(=O)OC(C=O)c1cccs1,12.2 ± 1.1
O=C1CC=C=NC(O)(Cc2cccs2)O1,48.6 ± 1.1
N#CCCC(=O)OC(=O)CC#CCC=S,53.0 ± 1.1

isomer,energy
C=NCC1=C(C)SC(O)C1,0.0
C=NCC(C)(C=O)C(C)=S,9.8 ± 0.7
C=NC/C(CC=O)=C(/C)S,12.3 ± 0.7
C=NC/C(C(=C)O)=C(\C)S,15.9 ± 0.7
C=NC/C(=C\CO)C(C)=S,16.5 ± 0.7
C=NC[C@@]1(C(C)=S)C[C@H]1O,23.3 ± 0.7

isomer,energy
C=C/C(C)=[O+]/C(C)=O,0.0
[CH2+]/C(=C/C)OC(C)=O,17.4 ± 0.3
C=C[C]O/C(C)=[O+]\C,66.0 ± 0.3